Computed reactions, easiest found (gas phase, no zero-point energy; reactants and products apart; ±1.9 kJ/mol)

# CC(=O)C=N.F

| product | reaction energy (kJ/mol) | barrier (kJ/mol) |
|---|---|---|
| CC(=O)C(N)F | -59 | 136 |
| CC(O)(F)C=N | -44 | 147 |
| C/C(O)=C/NF | 170 | 211 |
| C.N=CC(=O)F | -6 | 284 |

# C=NNC(C=S)NS

| product | reaction energy (kJ/mol) | barrier (kJ/mol) |
|---|---|---|
| N=NCS/C=C/NS | -4 | 99 |
| C=NN[C@@H]1[C@@H](S)N1S | 59 | 198 |
| SNC1CSCN=N1 | -49 | 199 |